Loss of ketene: 5 computed examples (electronic energies, gas phase; products apart; closed-shell steps only; machine-learned potential, ±0.5 kcal/mol)

barrier, reaction energy in kcal/mol
CC(=O)OC=C=S>>C=C=O.O=CC=S  66.3  22.5
CC(=O)OC=C=S>>C=C=O.OC=C=S  72.0  38.1
C=C(O)C(O)/C(C)=N/N>>C/C(CO)=N\N.C=C=O  91.2  18.1
BC(C)(C=C)C(C)=O>>B/C(C)=C\C.C=C=O  57.9  20.6
CC(=O)C(F)C#N>>C=C=O.N=C=CF  76.2  55.6